Isomers by computed energy, kcal/mol (gas phase, electronic energies; best shapes found; from a machine-learned potential)

CC/C(=N\C)C(F)CO < C/N=C(\C)C(F)COC < CN/C(C)=C(/F)COC
0, 11 ± 1, 16 ± 1

---

CO[C@@H](N)[C@H](C)Cl ≈ CO[C@H](Cl)[C@@H](C)N < CO[C@@H](C)[C@@H](N)Cl
0, 0, 1 ± 1

---

CNCC(F)(CCl)NC#N < CNCC(Cl)(CF)NC#N < CNCC(F)(CCl)N=C=N
0, 2 ± 1, 4 ± 1

---

CC#CC#CP1C=CCC1 < CC#C/C=C1/C2C=CCP12 < CC#CC#C/P=C/C=C\C < CC#CC1=C2[C@H]3[C@@H]1CCP23 < CC1=C=C=C=P2=CC1CC2
0, 1 ± 1, 15 ± 1, 40 ± 1, 55 ± 1

---

C[C@H]1C=NS[C@H](C)C1=S ≈ C/C=C1/SSN=CC1C < C/C=C/C(C)=C\N=S=S < C/C=C1/SSN2CC12C < C=CC(=S)C(C)/C=[NH+]\[S-] < C/C=C1/SS2=NC2C1C < C/C=C(S)\C(C)=C/N=S < C[C@H]1C(=S)[C@@H](C)[C@@H]1N=S < C[C@H]1C(=S)[C@H](C)C1N=S
0, 0, 10 ± 1, 18 ± 1, 25 ± 1, 32 ± 1, 33 ± 2, 36 ± 2, 38 ± 2

---

CC[C@]1(CCl)C[C@@H](N)[C@H](S)C1 < CCC(CCl)(CC=N)CCS < CC[C@](C)(CCl)C[C@@H](N)C=S < CCC(CCl)(CC=S)CCN
0, 15 ± 1, 19 ± 1, 22 ± 1